Isomers by computed energy, kJ/mol (gas phase, no zero-point energy; best shapes found; from a machine-learned potential)

C=NCN1CCC(C)C1  0
C=CCN(CC)CN=C  72 ± 3
C=C1CN(CC)C[NH+]1[CH2-]  283 ± 3

C=N/C=C\C(C)C(C)(C)O  0
CC1C=CN(C)OC1(C)C  87 ± 3
C=C1C(C)C(C)(C)ON1C  88 ± 3
C=C(C)C(C)/C=C\N(C)O  168 ± 3
C[NH+]=C=CC(C)C(C)(C)[O-]  294 ± 3

N=C1CCC(ON)CP1  0
CC1(ON)CCC(=N)P1  9 ± 3
CC1(ON)CC=C(P)N1  18 ± 3
NOC1CCC(=P)NC1  24 ± 3
C=C(CCC(=N)P)ON  90 ± 3
C=C(C/C=C(\N)P)ON  96 ± 3

F[C@H]1C[C@@](F)(Br)C=N1  0
F[C@@H]1CC=N[C@]1(F)Br  1 ± 2
F[C@H]1N=CC[C@@]1(F)Br  4 ± 2

COC(=P)CC(C)C  0
CO[C@@]1(P)C[C@@H](C)C1  53 ± 2
C=CCC(C)(P)OC  56 ± 2

F[C@]1(CCl)[C@H]2OP21  0
F/C(CCl)=C1/OP1  6 ± 2
FC(CCl)C1=PO1  43 ± 2
F/C(CCl)=C1/[OH+][P-]1  162 ± 9